Calculated reactions, lowest barriers found (electronic energies, gas phase; relative to separate molecules; closed-shell steps only; ±0.8 kcal/mol)

# C=CCCC(=O)F.[CH2-][S+](C)C
  C[S+](C)CC[CH-]CCC(=O)F   barrier 34.0 kcal/mol; ΔE 19.5 kcal/mol

# CN1C=CSC1.S=CC1CC=N1
  CN1CS[C@@H]2[C@@H]([C@@H]3CC=N3)S[C@@H]21   barrier 5.4 kcal/mol; ΔE -33.2 kcal/mol
  CN1CSCC1S/C=C1\CC=N1   barrier 17.3 kcal/mol; ΔE -23.3 kcal/mol

# CS(=O)(=O)c1ncccn1
  C=S(=O)(O)c1ncccn1   barrier 63.7 kcal/mol; ΔE 43.6 kcal/mol
  CS(=O)(=O)C1=NC=C[C]N1   barrier 120.9 kcal/mol; ΔE 41.1 kcal/mol